Calculated barriers for different R in [R]C(C=C)CCC=C (gas phase, electronic energies; lowest routes found)

R = chloro: C=CCCC(Cl)C=C → C[C@@H]1CC=CC[C@H]1Cl

barrier, reaction energy (kcal/mol)
chloro: 51.6 ± 0.6, -24.9 ± 0.6
ethyl: 50.4 ± 0.4, -23.5 ± 0.4
cyanomethyl: 52.5 ± 0.7, -25.4 ± 0.7
trifluoromethyl: 51.0 ± 0.8, -23.8 ± 0.8
aminomethyl: 50.1 ± 0.6, -24.4 ± 0.6
tert-butyl: 49.4 ± 0.4, -20.0 ± 0.5